Isomers, calculated energies in kJ/mol (gas phase, electronic energies; best shapes found)

CC1NC/C1=C\C#N  0
CNC(C)C#CC#N  45 ± 2
C=CC(=C=C=N)CN  112 ± 2
CC1NCC1=C=C=N  159 ± 2
CC1C#CC(=N)CN1  163 ± 2
CC1NCC#CC1=N  167 ± 2
C[C@@H]1N2C[C@@]12C=C=N  170 ± 2

CN1CC[SiH](S)NC1  0
CCN1CN[SiH](S)C1  12 ± 2
C[SiH](S)C/C=N/CN  62 ± 2
NCN1CC[SiH](S)C1  69 ± 2
CN(CN)CC[SiH]=S  143 ± 2
CCN(CN)C[SiH]=S  152 ± 2

C[C@@H]1C=C(O)C[C@H]1O  0
CC1=CC(O)CCO1  7 ± 1
CC1C=C(O)CCO1  16 ± 1
C/C=C1/OCCC1O  37 ± 1
CC#CC(O)CCO  140 ± 1
C/C=C1/OC1CCO  163 ± 1

CC1(S)CCOC1=O  0
O=C1OCCC1CS  4 ± 2
C=CC(C)(S)C(=O)O  47 ± 2
CCOC(=O)C(C)=S  68 ± 2
CC(S)(C=O)CC=O  90 ± 2
CC1(CCO)SC1=O  119 ± 2

C[Si](C)(C=N)OCC(=O)Cl  0
C[Si]1(C)NC(Cl)OCC1=O  24 ± 3
[CH]N[Si](C)(C)OCC(=O)Cl  95 ± 3
C[Si]1(C)[C@@H]2OC[C@](O)(Cl)N21  155 ± 3
C[Si]1(C)NC1OCC(=O)Cl  160 ± 3

CC(=S)C1=NC=CCC1C  0
CC(=S)C1=NCC=CC1C  12 ± 3
CC(=S)C1=C(C)CC2CN12  83 ± 3
CC(=S)[C@@H]1C(C)=C[C@@H]2CN12  105 ± 3

CC[SiH](CC(=O)Cl)C(=O)F  0
C=C(Cl)O[C@@]1(F)O[Si@@H]1CC  178 ± 3
C=C(Cl)OC(O)(F)/[SiH]=C\C  320 ± 3

C=C(F)CCC(=O)F  0
C[C@@]1(F)C[C@H]1C(=O)F  25 ± 2
CC1(F)CC=C(F)O1  30 ± 2
C[C@@]1(F)C[C@@H]1C(=O)F  32 ± 2

C=C/C(OC)=C(\C#N)C(C)C  0
COC1=CCC1(C#N)C(C)C  26 ± 3
C=C=C(OC)C(=C=N)C(C)C  181 ± 3
COC1=CCN=C=C1C(C)C  190 ± 3

C=C(C)C(=N)C(C)(O)CCS  0
C=C(C)C(N)(O)C(=C)CCS  17 ± 3
CC(C)=C(N)O/C(C)=C/CS  27 ± 3
C=C(C)[C@@]1(N)O[C@@]1(C)CCS  34 ± 3